Computed reactions, easiest found (gas phase, no zero-point energy; products apart; closed-shell steps only)

**C[C@@]1(N)SCC2=C1SC[C@H]2O**
→ CC(=N)C1=C(CS)C(O)CS1: Ea = 178 ± 3 kJ/mol   energy change 44 ± 3 kJ/mol
→ C=C(N)C1=C(CS)C(O)CS1: Ea = 207 ± 3 kJ/mol   energy change 61 ± 3 kJ/mol
→ C/C(O)=C1/CSC(C)(N)C1=S: Ea = 299 ± 3 kJ/mol   energy change 24 ± 3 kJ/mol
→ Cc1scc2c1SCC2O.N: Ea = 316 ± 3 kJ/mol   energy change -2 ± 3 kJ/mol
→ C[C@]12N[C@]13SC[C@@H](O)[C@@H]3CS2: Ea = 319 ± 3 kJ/mol   energy change 57 ± 3 kJ/mol
→ C=C(O)[C@H]1CS[C@@](C)(N)C1=S: Ea = 326 ± 3 kJ/mol   energy change 64 ± 3 kJ/mol

**CN1N=C1CO**
→ CN=C=NCO: Ea = 99 ± 9 kJ/mol   energy change -203 ± 2 kJ/mol
→ C=NC(=N)CO: Ea = 120 ± 9 kJ/mol   energy change -211 ± 2 kJ/mol
→ C=O.C[NH+]1[C-]=N1: Ea = 148 ± 2 kJ/mol   energy change 123 ± 2 kJ/mol

**CC1=COCCC1(F)NN**
→ C/C(C=O)=C(\F)NN.C=C: Ea = 247 ± 3 kJ/mol   energy change 115 ± 3 kJ/mol
→ CC1=C(F)CCOC1.N=N: Ea = 262 ± 3 kJ/mol   energy change 119 ± 3 kJ/mol
→ C=C[C@@](F)(NN)[C@H](C)C=O: Ea = 346 ± 3 kJ/mol   energy change 48 ± 3 kJ/mol
→ CCO/C=C(C)\C(F)=N\N: Ea = 427 ± 3 kJ/mol   energy change 45 ± 3 kJ/mol
→ CCO/C=C(C)\C(F)=N/N: Ea = 455 ± 3 kJ/mol   energy change 57 ± 3 kJ/mol